Calculated reaction path (gas phase, electronic energies; ±2 kJ/mol)

C[BH-]1[NH2+]CC1C=O → CB1NCC1CO

Start (Å)
C -0.1 -0.1 2.1
B -0.6 -0.3 0.5
C 0.7 -0.7 -0.5
C 0.1 -1.3 -1.7
O -0.4 -0.7 -2.6
C 0.9 0.8 -0.7
N -0.5 1.2 -0.3
H 0.0 -1.1 2.5
H 0.8 0.5 2.2
H -0.9 0.4 2.7
H -1.6 -0.9 0.4
H 1.6 -1.2 -0.1
H 0.1 -2.4 -1.7
H 1.1 1.2 -1.7
H 1.6 1.3 0.1
H -0.7 2.0 0.2
H -1.1 1.1 -1.1

Saddle point (Å), 181 kJ/mol above the start
C -0.5 -0.3 2.1
B -0.1 -0.1 0.5
C 1.0 -0.5 -0.4
C -0.2 -1.1 -1.2
O -0.8 -0.3 -2.1
C 1.1 1.0 -0.8
N -0.3 1.2 -0.3
H -0.4 -1.4 2.4
H 0.2 0.2 2.7
H -1.5 -0.0 2.3
H -1.0 -1.0 -0.1
H 1.9 -1.2 -0.4
H -0.2 -2.1 -1.3
H 1.3 1.3 -1.8
H 1.9 1.5 -0.1
H -0.5 2.1 0.1
H -0.8 0.8 -1.3

Product (Å), -32 kJ/mol from the start
C -1.1 0.0 2.0
B -0.0 0.3 0.9
C 0.8 -0.5 -0.2
C 0.1 -1.3 -1.3
O -1.0 -0.6 -1.9
C 1.3 0.9 -0.7
N 0.5 1.5 0.4
H -1.3 -1.0 2.0
H -0.7 0.3 3.0
H -2.0 0.6 1.9
H -0.2 -2.2 -0.9
H 1.6 -1.1 0.2
H 0.8 -1.5 -2.2
H 1.0 1.2 -1.7
H 2.4 1.1 -0.5
H 0.5 2.5 0.6
H -1.7 -0.4 -1.2

Changing bonds at start, saddle and product (Å; atoms numbered as listed): B2–H11 1.20, 1.42, 3.12; N7–H17 1.01, 1.20, 3.32; C4–H11 2.72, 1.30, 1.09; O5–H17 2.40, 1.34, 0.96